Isomers by computed energy, kcal/mol (electronic energies, gas phase; best shapes found)

CC(C)(Cl)C1=NNC=CC1  0
CC(C)(Cl)[C@]12C[C@H]1CN=N2  15 ± 1
CC(C)(Cl)C1=[NH+][N-]C=CC1  20 ± 1
CC(C)(Cl)C1=CC=C[NH2+][N-]1  34 ± 1

---

O=COCCSS  0
O=CSSCCO  6 ± 1
OC1OCCSS1  6 ± 1
C=CSSC(O)O  15 ± 1
OSC1OCCS1  22 ± 1

---

C[C@H]1C[C@H](Br)C[C@H]1F  0
C=C[C@H](F)C[C@H](C)Br  17 ± 1
C=C[C@H](F)[C@H](C)CBr  19 ± 1

---

C[C@H]1C[C@](C)(Cl)N[C@H]1C  0
C[C@H]1[C@H](Cl)[C@H](C)N[C@H]1C  8 ± 1
C=C[C@@H](C)C[C@@](C)(N)Cl  17 ± 1

---

C=C(F)C(=C)O[SiH2]C  0
C[SiH2]OC1=C(F)CC1  9 ± 1
C/[SiH]=[O+]\[C-]1CCC1F  56 ± 2

---

CC(=O)SC1C=C(C)C1  0
C=C1O[C@]2(C)CC[C@@H]2S1  1 ± 1
C=C/C=C(\C)OC(C)=S  5 ± 1
C[C@H]1O[C@]2(C)C=C[C@@H]2S1  6 ± 1
CC(=S)OC1(C)C=CC1  14 ± 1